N=CCS with 8 partners: lowest computed barriers found (electronic energies, gas phase; relative to separate molecules; products apart, ions in contact; closed-shell steps only; ±0.5 kcal/mol)

| partner | products | barrier (kcal/mol) | reaction energy (kcal/mol) |
|---|---|---|---|
| formaldehyde oxide | SCC1NCOO1 | -7.2 | -60.8 |
| hydrogen bromide | [Br-].[NH2+]=CCS | -4.5 | -10.7 |
| diazomethane | SCC1N=NCN1 | 16.8 | -32.7 |
| methyl vinyl ether | COC(C)N/C=C/S | 36.0 | -19.3 |
| phosphine | NC(P)CS | 36.5 | -18.5 |
| ammonia | NC(N)CS | 42.7 | -14.4 |
| N,N-dimethylvinylamine | CC(/N=C/CS)N(C)C | 43.9 | -18.7 |
| ethanol | CCSCC=N.O | 62.3 | -12.3 |